Calculated reactions (gas phase, no zero-point energy; ±0.02 eV)

CN=C=C(C)NC

| product | barrier (eV) | kind |
|---|---|---|
| C/N=C/C(C)=N/C | 1.86 | [1,3] hydrogen shift |
| C/N=C\C(C)=N\C | 2.38 | [1,3] hydrogen shift |